[1,5] shift of a group, calculated (gas phase, electronic energies; closed-shell steps only; machine-learned potential)

(barrier; kcal/mol)
C/C(CS)=C(\C=S)C(C)F | C=C(C)/C(=C\SS)C(C)F | 55.7 ± 2.1
CNC1=C(O)C=CC1C | CNC1(C)C=CC=C1O | 50.7 ± 0.6
CC1C=NC(Br)=C1 | CC1C=CN=C1Br | 46.1 ± 0.5
CNC1=C(O)C=CC1C | CNC1=CC(C)C=C1O | 45.9 ± 0.7
CPC#C/N=C(/Br)C1CCO1 | CPC1=C=N/C(Br)=C/OCC1 | 64.3 ± 0.8
C=C/C(Cl)=N\NPC | CPC/C=C(/Cl)N=N | 40.5 ± 0.6